Computed reactions, easiest found (gas phase, electronic energies; relative to separate molecules; closed-shell steps only; ±3 kJ/mol)

{
 "reactant": "C=Cc1ccccn1.NN",
 "reactions_kj_mol": [
  {
   "product": "C=CC1(NN)C=CCC=N1",
   "barrier": 185,
   "reaction_energy": 56,
   "type": "addition"
  },
  {
   "product": "C=CC1=NC(NN)C=CC1",
   "barrier": 200,
   "reaction_energy": 32,
   "type": "addition"
  },
  {
   "product": "CC(NN)c1ccccn1",
   "barrier": 325,
   "reaction_energy": -89,
   "type": "addition"
  }
 ]
}